Calculated barriers (electronic energies, gas phase; relative to separate molecules; closed-shell steps only; from a machine-learned potential)

CCSN1O[CH:4]=[CH:3]1.C[C:1]1=N[CH2:2]C=N1 → CCSN1O[CH:4]([C:1]2(C)N=C[CH:2]=N2)[CH2:3]1 (addition): broken C2-H5; formed C1-C4, H5-C3; Ea = 113 ± 4 kJ/mol

CC1=[N:1]C[CH:2]=N1.C[CH2:3]SN1C=CO1 → CC1=N[C@H:2]([C@H:3](C)SN2C=CO2)C[NH:1]1 (addition): broken C3-H4; formed N1-H4, C2-C3; Ea = 270 ± 4 kJ/mol

* * *

CC1=[N+:2](CF)[C-:1](Cl)O1 → C/C(O[C:1]Cl)=[N:2]\CF (ring opening): broken C1-N2; Ea = 53 ± 2 kJ/mol

C[C:1]1=[N+](CF)[C-](Cl)[O:2]1 → C[C:1]N(CF)C(Cl)=[O:2] (ring opening): broken C1-O2; Ea = 61 ± 2 kJ/mol

* * *

C[C:1]1([CH3:2])C2(CCCO2)[CH2:3]1 → C[C:1](C1([CH3:3])CCCO1)=[CH2:2] (rearrangement): broken C1-C3, C2-H4; formed C3-H4; Ea = 304 ± 8 kJ/mol

CC1(C)[CH2:1][C:2]12CCC[O:3]2 → CC1(C)[CH:1]=[C:2]1CCC[OH:3] (rearrangement): broken C1-H4, C2-O3; formed O3-H4; Ea = 333 ± 2 kJ/mol

CC1(C)CC12C[CH2:1][CH2:2][O:3]2 → CC1(C)CC1(C[CH:1]=[CH2:2])[OH:3] (rearrangement): broken C1-H4, C2-O3; formed O3-H4; Ea = 351 ± 2 kJ/mol

* * *

CC[C@@](C)(CS)[C@H:1]([OH:2])[PH2:3] → CCC(C)(CS)[CH:1]=[PH:3].[OH2:2] (loss of water): broken C1-O2, P3-H4; formed O2-H4; Ea = 215 ± 3 kJ/mol

CC[C@@](C)(CS)[C@H:1]([OH:2])[PH2:3] → CCC(C)(CS)[CH:1]=[O:2].[PH3:3] (fragmentation): broken C1-P3, O2-H4; formed P3-H4; Ea = 248 ± 3 kJ/mol

CC[C@:1](C)([C@H](O)P)[CH2:2][SH:3] → CC[C@H:1](C)[C@H](O)P.[CH2:2]=[S:3] (fragmentation): broken C1-C2, S3-H4; formed C1-H4; Ea = 343 ± 3 kJ/mol

CC[C@@:1](C)(CS)[C@@H:2](P)[OH:3] → CC[CH:1](C)CS.P[CH:2]=[O:3] (fragmentation): broken C1-C2, O3-H4; formed C1-H4; Ea = 382 ± 3 kJ/mol

C[CH2:1][C@:2](C)([C@H](O)P)[CH2:3]S → C[C@@H:1]([C@@H:2](C)[C@H](O)P)[CH2:3]S (rearrangement): broken C1-H4, C2-C3; formed C1-C3, C2-H4; Ea = 524 ± 3 kJ/mol

* * *

C[CH:4](C)[CH2:1][O:2]C(OCCCl)=[O:3] → C[C:4](C)=[CH2:1].ClCCOC(=[O:2])[OH:3] (fragmentation): broken C1-O2, C4-H5; formed O3-H5; Ea = 223 ± 3 kJ/mol

CC(C)COC(=O)O[CH2:1][CH2:2][Cl:3] → CC(C)COC(=O)O[CH:1]=[CH2:2].[ClH:3] (loss of hydrogen chloride): broken C1-H4, C2-Cl3; formed Cl3-H4; Ea = 280 ± 3 kJ/mol

CC(C)COC(=O)[O:1][CH2:2][CH2:3]Cl → CC(C)COC(=O)[OH:1].Cl[CH:3]=[CH2:2] (fragmentation): broken O1-C2, C3-H4; formed O1-H4; Ea = 306 ± 3 kJ/mol

CC(C)CO[C:1](=O)[O:2][CH2:3][CH2:4]Cl → CC(C)CO[C:1](=O)[CH2:4]Cl.[O:2]=[CH2:3] (loss of formaldehyde): broken C1-O2, C3-C4; formed C1-C4; Ea = 462 ± 3 kJ/mol

* * *

CCC[C:1](C[NH2:3])=[O:2] → CCC[C:1]1([OH:2])C[NH:3]1 (rearrangement): broken N3-H4; formed C1-N3, O2-H4; Ea = 261 ± 2 kJ/mol

CCCC(=[O:1])[CH2:2]N → CCC/C([OH:1])=[CH:2]\N ([1,3] hydrogen shift): broken C2-H3; formed O1-H3; Ea = 282 ± 2 kJ/mol

CC[CH2:1]C(CN)=[O:2] → CC/[CH:1]=C(\CN)[OH:2] ([1,3] hydrogen shift): broken C1-H3; formed O2-H3; Ea = 293 ± 2 kJ/mol

CC[CH2:1][C:2](=O)[CH2:3]N → CC[CH:1]([CH:2]=O)[CH2:3]N (rearrangement): broken C1-H4, C2-C3; formed C1-C3, C2-H4; Ea = 327 ± 2 kJ/mol

* * *

CC1NCN=[N:1]1.FC([S-])=[C:2]=[SH+] → CC1NCN=[N+:1]1/[C:2](S)=C(/F)[S-] (addition): formed N1-C2; Ea = -6 ± 3 kJ/mol

* * *

CN1C=C/C(=C/[O:1][NH2:2])[NH:3]1 → Cn1ccc(C=[O:1])[n:3]1.[NH3:2] (loss of ammonia): broken O1-N2, N3-H4; formed N2-H4; Ea = 42 ± 3 kJ/mol

* * *

SNC[C:2]1([OH:1])C(Cl)=[CH:3]1 → SNC[C:2](C(Cl)=[CH2:3])=[O:1] (rearrangement): broken O1-H4, C2-C3; formed C3-H4; Ea = 126 ± 2 kJ/mol

O[C:1]1(CNS)C=[C:2]1Cl → O/[C:1](=C\[C:2]Cl)CNS (ring opening): broken C1-C2; Ea = 132 ± 2 kJ/mol

* * *

Cc1cc(=[S:1])[n:2](Br)[s:3]1 → CC(/C=C1/[S:1][N:2]1Br)=[S:3] ([1,5] shift of a group): broken N2-S3; formed S1-N2; Ea = 188 ± 2 kJ/mol

Cc1[cH:1]c(=[S:2])[n:3](Br)[s:4]1 → CC([CH:1]1/C(=[N:3]/Br)[S:2]1)=[S:4] ([3,5] sigmatropic shift): broken N3-S4; formed C1-S2; Ea = 201 ± 9 kJ/mol

* * *

CS([CH2:1]OC(=O)OCC1CC1)=[O:2] → C[S+]([CH-:1]OC(=O)OCC1CC1)[OH:2] ([1,3] hydrogen shift): broken C1-H3; formed O2-H3; Ea = 206 ± 4 kJ/mol

O=C(OCC1CC1)OCS([CH3:1])=[O:2] → O=C(OCC1CC1)OC[S+]([CH2-:1])[OH:2] ([1,3] hydrogen shift): broken C1-H3; formed O2-H3; Ea = 216 ± 4 kJ/mol

C1CC1CO[C:1](OCS([CH3:3])=[O:4])=[O:2] → C1CC1CO[C:1]1([OH:2])OC[S+]([CH2-:3])[O:4]1 (rearrangement): broken C3-H5; formed C1-O4, O2-H5; Ea = 225 ± 4 kJ/mol

CS(=O)COC([O:2][CH2:1][CH:4]1CC1)=[O:3] → C1C[C:4]1=[CH2:1].CS(=O)COC(=[O:2])[OH:3] (fragmentation): broken C1-O2, C4-H5; formed O3-H5; Ea = 260 ± 4 kJ/mol

O=S(CO[C:1](OCC1CC1)=[O:2])[CH3:3] → O=S1CO[C:1](OCC2CC2)([OH:2])[CH2:3]1 (rearrangement): broken C3-H4; formed C1-C3, O2-H4; Ea = 312 ± 4 kJ/mol

* * *

FC(F)COC([O:2][CH2:1]c1scc[cH:4]1)=[O:3] → FC(F)COC(=[O:2])[O:3][CH:4]1C=CSC1=[CH2:1] ([3,3] sigmatropic shift): broken C1-O2; formed O3-C4; Ea = 199 ± 4 kJ/mol

F[CH:4](F)[CH2:3][O:2]C(OCc1cccs1)=[O:1] → F[C:4](F)=[CH2:3].c1csc(COC([OH:1])=[O:2])c1 (fragmentation): broken O2-C3, C4-H5; formed O1-H5; Ea = 281 ± 4 kJ/mol

O=C(OCc1cccs1)O[CH2:1][CH:2](F)[F:3] → O=C(OCc1cccs1)O/[CH:1]=[CH:2]/F.[FH:3] (loss of hydrogen fluoride): broken C1-H4, C2-F3; formed F3-H4; Ea = 316 ± 4 kJ/mol

O=[C:3](OCC(F)F)[O:2][CH2:1]c1cccs1 → O=[CH:3]OCC(F)F.c1csc([CH:1]=[O:2])c1 (fragmentation): broken C1-H4, O2-C3; formed C3-H4; Ea = 376 ± 4 kJ/mol